Lowest calculated barriers found (gas phase, no zero-point energy; products apart; closed-shell steps only; from a machine-learned potential)

# C/C=C(/C)SC

| product | barrier (kcal/mol) | reaction energy (kcal/mol) |
|---|---|---|
| CC1SC1(C)C | 68 ± 2 | -6 ± 1 |
| C.C=CC(C)=S | 69 ± 1 | +14 ± 1 |
| C=C(CC)SC | 76 ± 1 | 0 ± 1 |
| C=C=CC.CS | 85 ± 1 | +37 ± 1 |